Loss of acetaldehyde: 12 computed examples (gas phase, no zero-point energy; products apart; closed-shell steps only; ±0.6 kcal/mol)

reaction energy, barrier in kcal/mol
C=C(N)OC(C)O>>CC(N)=O.CC=O  -11  22
CC(OS)N(C)C>>CC=O.CN(C)S  +7  42
C=C(N)OC(C)O>>C=C(N)O.CC=O  +13  47
CC1=C[C@@H]([C@@H](C)O)CCC1>>CC1C=CCCC1.CC=O  +17  48
CCCC#CCOCC>>C=C=CCCC.CC=O  +4  49
CCOC(C)(O)C(C)=N>>C/C(N)=C(\C)O.CC=O  +15  53
CC/C([SiH2]C(C)O)=C(/C)O>>CC=O.CCC(=[SiH2])C(C)O  +42  58
C=C(Cl)/C(=C\S)OCC>>CC(Cl)=C=CS.CC=O  +18  59
CCOC(=S)C(C)C>>CC(C)C=S.CC=O  +23  72
CCCC(CS)C(C)=O>>CC/C=C\CS.CC=O  +29  76
CN[C@@](O)(SC)[C@@H](C)O>>CC=O.CNC(O)SC  +15  89
C=CP[C@@](C)(OC)[C@@H](C)O>>C=CPC(C)OC.CC=O  +15  94